Loss of methanethiol, calculated barrier and reaction energy (gas phase, no zero-point energy; products apart; closed-shell steps only; ±3 kJ/mol)

barrier, reaction energy in kJ/mol
CO[C@@H](C)[C@](O)(Br)SC → COC(C)C(=O)Br.CS: 180, 22
C=C[C@@H](C)[C@](O)(Cl)SC → C=CC(C)C(=O)Cl.CS: 183, 22
CSC(O)C#CBr → CS.O=CC#CBr: 210, 64
CSCC=C=CC1CC1 → C=CC#CC1CC1.CS: 250, 88
C=C=CCSC → C#CC=C.CS: 260, 99